Isomers by computed energy, kcal/mol (gas phase, no zero-point energy; best shapes found; machine-learned potential)

isomer,energy
C#CC1=[NH+][N-]C(=C)C(=C)C1,0
C#CC12CC(=C)C(=NN1)C2,39 ± 1
C#CC12CC(=C)[C-](C1)[NH+]=N2,43 ± 2

---

isomer,energy
C[C@@H]1C(CBr)=CO[C@H]1O,0
C[C@@H](C=O)[C@@H](C=O)CBr,2 ± 1
CC(C=O)/C(=C\O)CBr,9 ± 1
C[C@H]1[C@H](O)[C@]1(C=O)CBr,14 ± 1